Calculated relative energies of isomers, kcal/mol (electronic energies, gas phase; best shapes found; machine-learned potential)

| isomer | energy |
|---|---|
| NC1(Cl)CN=CC1=O | 0 |
| C=NCC(=O)C(=N)Cl | 21 ± 1 |
| CC(=O)C1(Cl)CN=N1 | 42 ± 1 |
| O=C1CN2CC1(Cl)N2 | 49 ± 1 |
| N=[N+]1CC([O-])=C(Cl)C1 | 68 ± 2 |
| OC1=CN2CC1(Cl)N2 | 75 ± 1 |
| C=[N+]1CC([O-])=C(Cl)N1 | 76 ± 1 |